Lowest calculated barriers found (gas phase, no zero-point energy; relative to separate molecules; ±0.7 kcal/mol)

C=C(N)C1=NC1.CC(=N)[SiH3]

| product | barrier (kcal/mol) | reaction energy (kcal/mol) | kind |
|---|---|---|---|
| C=C(N)C1=CN1C(C)(N)[SiH3] | 39.1 | 16.1 | addition |